Calculated reaction path (gas phase, electronic energies; machine-learned potential, ±0.4 kcal/mol)

CC1C/C1=C\Br → C=CC(=C)CBr

Start (Å)
C 1.317 -0.952 -0.776
C 0.613 -0.327 0.399
C -0.839 -0.713 0.702
C -0.495 0.608 0.180
C -0.886 1.790 -0.236
Br -2.710 2.294 -0.246
H 1.749 -1.913 -0.500
H 2.116 -0.309 -1.142
H 0.614 -1.112 -1.593
H 1.228 -0.135 1.271
H -1.145 -0.789 1.736
H -1.313 -1.412 0.026
H -0.226 2.563 -0.598

Saddle point (Å), 72.7 kcal/mol above the start
C 1.167 -0.660 -0.782
C 0.715 -0.381 0.585
C -0.791 -0.635 1.017
C -0.290 0.686 0.715
C -0.583 1.195 -0.575
Br -2.415 1.537 -1.029
H 1.595 -1.641 -0.969
H 1.692 0.128 -1.311
H -0.148 0.165 -1.209
H 1.354 -0.704 1.397
H -0.818 -1.000 2.032
H -1.498 -1.087 0.326
H 0.043 1.987 -0.971

Product (Å), -18.3 kcal/mol from the start
C 2.003 -0.274 -0.327
C 0.946 -0.596 0.428
C -1.399 -0.530 1.052
C -0.430 -0.137 0.217
C -0.639 0.766 -0.963
Br -2.462 1.361 -1.237
H 2.983 -0.661 -0.094
H 1.927 0.377 -1.186
H -0.357 0.266 -1.885
H 1.087 -1.253 1.277
H -1.165 -1.187 1.879
H -2.422 -0.213 0.929
H -0.050 1.674 -0.865

Bond lengths, start to saddle to product (Å; atoms in order): C1-H9 1.09, 1.61, 2.88; C2-C3 1.53, 1.59, 2.43; C5-H9 3.54, 1.28, 1.09